Calculated reaction path (electronic energies, gas phase; ±0.5 kcal/mol)

CC1OC(=O)C1=C=O → CC=C=C=O.O=C=O (retro-[2+2] cycloaddition)

Reactant (Å):
C -0.490 1.561 0.020
C 0.033 0.326 -0.655
O -1.054 -0.586 -1.050
C -0.563 -1.606 -0.269
O -0.999 -2.701 -0.125
C 0.572 -0.792 0.206
C 1.559 -0.989 1.048
O 2.426 -1.167 1.789
H -1.070 2.152 -0.685
H -1.121 1.290 0.865
H 0.342 2.168 0.378
H 0.639 0.547 -1.531

Transition state (Å), 36.5 kcal/mol above it:
C 0.078 1.742 0.099
C 0.169 0.426 -0.567
O -1.423 -0.912 -1.206
C -0.658 -1.754 -0.624
O -0.681 -2.949 -0.509
C 0.403 -0.799 0.063
C 0.829 -0.987 1.310
O 1.212 -1.261 2.358
H -0.821 2.250 -0.253
H 0.049 1.668 1.182
H 0.924 2.358 -0.215
H 0.189 0.422 -1.645

Product (Å), at -2.8 kcal/mol:
C 0.478 2.074 0.217
C 0.075 0.726 -0.284
O -1.329 -1.710 -2.074
C -1.170 -2.563 -1.301
O -1.029 -3.435 -0.550
C 0.230 -0.431 0.359
C 0.685 -0.902 1.491
O 1.014 -1.536 2.412
H -0.404 2.709 0.317
H 0.980 2.008 1.178
H 1.135 2.560 -0.505
H -0.393 0.704 -1.265

Bond lengths, start to saddle to product (Å; atoms in order): C2-O3 1.47, 2.18, 3.33; C4-C6 1.48, 1.58, 3.04


C=C=C(NPO)C(=C)CC → C=C1CC(CC)=C1NPO (ring closure (ring of 4))

Reactant (Å):
C -0.938 -1.558 -2.581
C -0.617 -0.621 -1.727
C -0.287 0.273 -0.819
N 0.921 1.011 -0.885
P 2.354 0.388 -1.515
O 3.221 -0.137 -0.206
C -1.172 0.549 0.342
C -2.494 0.660 0.171
C -0.526 0.654 1.698
C 0.210 -0.622 2.093
H -0.591 -2.576 -2.460
H -1.554 -1.342 -3.445
H 0.946 1.818 -0.284
H 2.982 1.647 -1.571
H 3.335 -1.088 -0.255
H -2.936 0.590 -0.812
H -3.151 0.812 1.016
H -1.303 0.884 2.428
H 0.175 1.492 1.722
H 1.017 -0.836 1.394
H 0.646 -0.524 3.086
H -0.473 -1.470 2.098

Transition state (Å), 29.0 kcal/mol above it:
C -1.099 -1.350 -2.422
C -0.971 -0.326 -1.596
C -0.189 0.424 -0.730
N 1.103 0.906 -0.955
P 2.299 -0.050 -1.667
O 3.218 -0.618 -0.413
C -1.030 0.649 0.361
C -2.335 0.449 -0.140
C -0.634 0.816 1.796
C 0.221 -0.339 2.313
H -0.286 -2.051 -2.571
H -2.021 -1.524 -2.959
H 1.357 1.717 -0.412
H 3.154 1.033 -1.940
H 3.097 -1.565 -0.324
H -2.695 1.036 -0.969
H -3.109 0.013 0.488
H -1.535 0.926 2.399
H -0.084 1.756 1.907
H 1.135 -0.436 1.728
H 0.497 -0.184 3.355
H -0.328 -1.278 2.240

Product (Å), at -12.8 kcal/mol:
C -1.007 -1.280 -2.410
C -0.879 -0.604 -1.268
C 0.102 0.278 -0.624
N 1.340 0.763 -1.023
P 2.230 0.089 -2.292
O 3.293 -0.966 -1.596
C -0.660 0.457 0.483
C -1.777 -0.440 -0.037
C -0.512 1.216 1.750
C -0.656 0.323 2.983
H -0.245 -1.252 -3.174
H -1.895 -1.869 -2.592
H 1.820 1.299 -0.316
H 3.154 1.148 -2.332
H 3.030 -1.869 -1.788
H -2.730 0.054 -0.236
H -1.951 -1.360 0.525
H -1.269 2.005 1.790
H 0.458 1.720 1.767
H 0.109 -0.452 2.988
H -0.561 0.906 3.898
H -1.629 -0.164 2.990

Changing bonds at start, saddle and product (Å; atoms numbered as listed): C2-C8 2.96, 2.14, 1.53